Computed reactions, easiest found (electronic energies, gas phase; relative to the pair in contact; products in contact; from a machine-learned potential, ±0.8 kcal/mol)

reaction, barrier, reaction energy (kcal/mol)
C=[N+]([O-])[O-].CC(=O)NS(C)(=O)=O >> C=[N+]([O-])O.CC(=O)N=S(C)(=O)[O-]  1.8  +1.0